Calculated reaction energies (gas phase, electronic energies; products apart; closed-shell steps only; from a machine-learned potential, ±0.7 kcal/mol)

product, reaction energy (kcal/mol)

CCCC(CCN)C(=O)F
C=CC(CCC)C(=O)F.N	17.1  (loss of ammonia)
C=CC.NCC/C=C(\O)F	41.1  (loss of propene)
CCCCCCNC(=O)F	-9.8
CCC/C=C/CN.O=CF	30.3